Computed reactions, easiest found (gas phase, no zero-point energy; relative to separate molecules; from a machine-learned potential, ±0.8 kcal/mol)

reaction, barrier, reaction energy (kcal/mol)
CNC.N#CCc1cccs1 -> CN(C)C(=N)Cc1cccs1 | 45.9 | -14.9
CNC.N#CCc1cccs1 -> CN(C)C1(CC#N)CC=CS1 | 56.5 | -1.0